Loss of chloromethane, calculated barrier and reaction energy (electronic energies, gas phase; products apart; closed-shell steps only; machine-learned potential, ±0.03 eV)

(barrier, reaction energy; eV)
C=C=C(C=S)C(O)CCl | C=C=C(C=O)C=S.CCl | 4.17 | 0.66
CCC(O)(CCl)OCO | CCC(=O)OCO.CCl | 3.43 | -0.16
CC[C@@](C)(CCl)[C@@](N)(S)Cl | CCC(C)(Cl)C(N)=S.CCl | 3.78 | -0.02
CCC(C)(F)C(=N)CCl | CCC(C)(F)C#N.CCl | 4.52 | 0.46